Calculated reactions, lowest barriers found (gas phase, electronic energies; relative to separate molecules; products apart, ions in contact; closed-shell steps only; machine-learned potential)

C#CC(=O)CCF
1. C=C=C=O.C=CF; Ea = 232 ± 2 kJ/mol   reaction energy 123 ± 2 kJ/mol
2. C#CC(=O)C=C.F; Ea = 246 ± 2 kJ/mol   reaction energy 45 ± 2 kJ/mol  (loss of hydrogen fluoride)
3. C#C/C(O)=C/CF; Ea = 296 ± 2 kJ/mol   reaction energy 33 ± 2 kJ/mol  ([1,3] hydrogen shift)
4. C#C[C@@]1(O)C[C@H]1F; Ea = 314 ± 9 kJ/mol   reaction energy 94 ± 2 kJ/mol
CC(=C=O)C(N)N
1. C/C(=C\N)C(N)=O; Ea = 93 ± 2 kJ/mol   reaction energy -119 ± 2 kJ/mol  ([1,3] shift of a group)
2. CC#C[O-].NC=[NH2+]; Ea = 153 ± 2 kJ/mol   reaction energy 128 ± 2 kJ/mol  (dissociation)
3. CC(C=O)=C(N)N; Ea = 181 ± 2 kJ/mol   reaction energy -95 ± 2 kJ/mol  ([1,3] hydrogen shift)
4. CC(=C=O)C=N.N; Ea = 232 ± 2 kJ/mol   reaction energy 31 ± 2 kJ/mol  (loss of ammonia)
5. CC1=C(O)NC1N; Ea = 258 ± 2 kJ/mol   reaction energy 54 ± 2 kJ/mol
6. C[C@@H]1C(=O)N[C@H]1N; Ea = 260 ± 2 kJ/mol   reaction energy -77 ± 2 kJ/mol
CCC(N)(Br)SN
1. CCC(=[NH2+])SN.[Br-]; Ea = 71 ± 2 kJ/mol   reaction energy 20 ± 2 kJ/mol  (dissociation)
2. CCC(N)(N)SBr; Ea = 110 ± 2 kJ/mol   reaction energy -24 ± 2 kJ/mol
3. CCC(=N)Br.[NH3+][S-]; Ea = 146 ± 2 kJ/mol   reaction energy 146 ± 2 kJ/mol
4. C/C=C(\N)Br.[NH3+][S-]; Ea = 219 ± 2 kJ/mol   reaction energy 182 ± 2 kJ/mol
5. CC(N)(CBr)SN; Ea = 243 ± 2 kJ/mol   reaction energy 5 ± 2 kJ/mol
6. Br.C/C=C(\N)SN; Ea = 318 ± 2 kJ/mol   reaction energy 84 ± 2 kJ/mol  (loss of hydrogen bromide)
C#CC(=O)C=C.CC(Cl)NCCl
1. C#CC(=O)CCN(CCl)C(C)Cl; Ea = 181 ± 4 kJ/mol   reaction energy -71 ± 4 kJ/mol  (addition)
2. C#C/C(O)=C/CCC(Cl)NCCl; Ea = 220 ± 4 kJ/mol   reaction energy -59 ± 4 kJ/mol  (addition)
3. C=CC(O)=C=C[C@@H](Cl)N[C@@H](C)Cl; Ea = 266 ± 4 kJ/mol   reaction energy -78 ± 4 kJ/mol  (addition)
4. C=CC(O)=C=CCC(Cl)NCCl; Ea = 282 ± 4 kJ/mol   reaction energy -79 ± 4 kJ/mol  (addition)
5. C#CC(=O)[C@@H](C)[C@@](C)(Cl)NCCl; Ea = 353 ± 9 kJ/mol   reaction energy -93 ± 4 kJ/mol  (addition)
C=C(CC1=CC1)B(C)O
1. CB(O)C1(C)CC12C=C2; Ea = 204 ± 3 kJ/mol   reaction energy 64 ± 3 kJ/mol
2. C=C1CC2(CC2)OB1C; Ea = 229 ± 3 kJ/mol   reaction energy -129 ± 3 kJ/mol
3. C=C/C=C\C(=C)B(C)O; Ea = 246 ± 3 kJ/mol   reaction energy -144 ± 3 kJ/mol
4. CB(O)C/C=C\C1=CC1; Ea = 265 ± 9 kJ/mol   reaction energy -16 ± 3 kJ/mol
5. C=C1C[C@@H]2C[C@H]2OB1C; Ea = 330 ± 3 kJ/mol   reaction energy -3 ± 3 kJ/mol
ClC1=CCNCO1
1. C=CC(=O)Cl.C=N; Ea = 113 ± 2 kJ/mol   reaction energy 61 ± 2 kJ/mol  (retro-[4+2] cycloaddition)
2. C=NCCC(=O)Cl; Ea = 174 ± 2 kJ/mol   reaction energy -32 ± 2 kJ/mol
3. C=CC(Cl)OC=N; Ea = 333 ± 2 kJ/mol   reaction energy 20 ± 2 kJ/mol
4. Cl/C=C1/CNCO1; Ea = 433 ± 2 kJ/mol   reaction energy 16 ± 2 kJ/mol
CO/C(Br)=C\F.NC(N)CC=O
1. CO[C@@H](Br)[C@@H](F)O/C=C/C(N)N; Ea = 207 ± 4 kJ/mol   reaction energy -75 ± 4 kJ/mol  (addition)
2. CO[C@@H](Br)[C@@H](F)[C@@H](C=O)C(N)N; Ea = 365 ± 4 kJ/mol   reaction energy -131 ± 4 kJ/mol  (addition)
C=C1N=CC1(Cl)CC
1. C=C=N/C=C(/Cl)CC; Ea = 162 ± 2 kJ/mol   reaction energy -7 ± 2 kJ/mol  (ring opening)
2. CCC1=CN=C1CCl; Ea = 267 ± 9 kJ/mol   reaction energy 124 ± 2 kJ/mol  ([1,5] shift of a group)
COC(=O)C#N.[CH2-][S+](C)C
1. CC[S+](C)C.N#CC(=O)[O-]; Ea = 203 ± 3 kJ/mol   reaction energy -200 ± 3 kJ/mol  (substitution at carbon)
C=C(C)C#C[C@@H](Cl)[C@@H](C)F
1. C=CC(Cl)C#CC(=C)C.F; Ea = 263 ± 3 kJ/mol   reaction energy 70 ± 3 kJ/mol  (loss of hydrogen fluoride)
2. CC(C)=C=C1[C@@H](Cl)[C@@]1(C)F; Ea = 321 ± 3 kJ/mol   reaction energy 83 ± 3 kJ/mol
3. C[C@@H](F)[C@H](Cl)C1=C2C[C@]21C; Ea = 395 ± 3 kJ/mol   reaction energy 167 ± 3 kJ/mol
C=CO[C@@](Cl)(OC)[C@@H](C)N
1. CC=O.CO/C(Cl)=C(/C)N; Ea = 249 ± 3 kJ/mol   reaction energy 26 ± 3 kJ/mol  (loss of acetaldehyde)
2. C=CO.CO/C(Cl)=C(/C)N; Ea = 330 ± 3 kJ/mol   reaction energy 65 ± 3 kJ/mol
3. C#C.CO[C@@](O)(Cl)[C@@H](C)N; Ea = 345 ± 3 kJ/mol   reaction energy 94 ± 3 kJ/mol  (loss of acetylene)
4. C.C=COC(Cl)(C=N)OC; Ea = 356 ± 9 kJ/mol   reaction energy 87 ± 3 kJ/mol  (loss of methane)
5. CO[C@]1(Cl)O[C@@H](C)C[C@H]1N; Ea = 367 ± 3 kJ/mol   reaction energy -96 ± 3 kJ/mol
O[Si@@H](F)[C@H]1C[C@H]2SP12
1. O[Si@@H](F)[C@H]1CC(=S)P1; Ea = 243 ± 9 kJ/mol   reaction energy 83 ± 2 kJ/mol